Isomers by computed energy, kcal/mol (gas phase, electronic energies; best shapes found; machine-learned potential)

isomer,energy
CCO/C(C)=C(\Cl)C=S,0.0
C=C(OCC)/C(Cl)=C\S,3.1 ± 0.7
C[C@]1([C@H](Cl)C=S)CCO1,5.2 ± 0.6
CCO/C(C)=C1/SC1Cl,8.8 ± 0.7
C/C=[O+]\C(C)/C(Cl)=C/[S-],49.2 ± 2.1

isomer,energy
N#C/N=C(/C=O)PCl,0.0
N=C=NPC(Cl)=C=O,6.3 ± 0.6
N#CN1PC1(Cl)C=O,22.5 ± 0.6
N#CN=[PH]=C(Cl)C=O,27.8 ± 0.6
N#CN1P2[C@H](O)[C@]12Cl,33.5 ± 0.6
N=[C-][N+]1=PC1(Cl)C=O,51.8 ± 0.6
ClC1=CON=C=NP1,63.3 ± 0.6

isomer,energy
O=C(Cl)C/C(=N\S)C(F)=S,0.0
FC(=S)C1=NSCC(Cl)O1,2.5 ± 2.1
FC(=S)[C@]1(N=S)C[C@H](Cl)O1,45.6 ± 2.1

isomer,energy
CC1=C(P)C(=S)CO1,0.0
P[C@]12C[C@H](CO1)C2=S,39.0 ± 0.6
CC1(P)OCC2=C1S2,77.9 ± 0.6